Computed reactions and their energies (gas phase, no zero-point energy; products apart; machine-learned potential, ±0.4 kcal/mol)

reaction, reaction energy (kcal/mol)
CC#CC1=C(CC)OC1C>>CC#C/C(=C\C)C(=O)CC,-22.9
CC#CC1=C(CC)OC1C>>CC#CC#CCC.CC=O,18.2
CC#CC1=C(CC)OC1C>>CC#C[C@]12C[C@H]1O[C@@H]2CC,17.1